Calculated reactions, lowest barriers found (gas phase, electronic energies; reactants and products apart; closed-shell steps only; from a machine-learned potential)

From CCN(C)C#CC(C)=O
  C=C.CN=C=CC(C)=O   energy change +5.8 ± 0.7 kcal/mol, activation energy 47.8 ± 0.7 kcal/mol  (loss of ethylene)
  C=C(O)C#CN(C)CC   energy change +13.2 ± 0.6 kcal/mol, activation energy 66.7 ± 0.6 kcal/mol  ([1,3] hydrogen shift)
  CC(O)=C=C1C(C)N1C   energy change +23.8 ± 0.7 kcal/mol, activation energy 69.8 ± 0.7 kcal/mol
  C=C.CNC#CC(C)=O   energy change +23.2 ± 0.6 kcal/mol, activation energy 80.2 ± 0.6 kcal/mol  (loss of ethylene)


From C=C(OS)OC#CC
  CC#C/[O+]=C(/C)O[S-]   energy change +5.8 ± 0.6 kcal/mol, activation energy 27.9 ± 0.6 kcal/mol  ([1,4] hydrogen shift)
  C=C=[O+][S-].CC=C=O   energy change +26.6 ± 0.6 kcal/mol, activation energy 38.5 ± 0.6 kcal/mol
  C=C1O[C]C(C)SO1   energy change +5.6 ± 0.6 kcal/mol, activation energy 40.1 ± 2.1 kcal/mol
  C#COS.CC=C=O   energy change +14.8 ± 0.6 kcal/mol, activation energy 52.8 ± 0.6 kcal/mol


From CC1CC=C1Br.N/C=C(\F)P1NO1
  CC1=C(Br)[C@H]([C@](F)(CN)P2NO2)C1   energy change -24.3 ± 0.9 kcal/mol, activation energy 34.0 ± 0.9 kcal/mol  (addition)
  C[C@H]1CC[C@]1(Br)[C@@](F)(C=N)P1NO1   energy change -23.4 ± 0.9 kcal/mol, activation energy 39.9 ± 0.9 kcal/mol  (addition)
  C[C@H]1C[C@@H]2[C@@H](N)[C@@](F)(P3NO3)[C@]12Br   energy change -18.8 ± 0.9 kcal/mol, activation energy 41.5 ± 0.9 kcal/mol  ([2+2] cycloaddition)
  C[C@H]1C=C[C@]1(Br)[C@@H](N)[C@H](F)P1NO1   energy change -17.6 ± 0.9 kcal/mol, activation energy 43.2 ± 0.9 kcal/mol  (addition)


From C[C@H]1CCC(=O)[C@@]2(F)CO[C@@H]12
  C=O.CC1C=C(F)C(=O)CC1   energy change +8.1 ± 0.8 kcal/mol, activation energy 62.1 ± 0.8 kcal/mol  (retro-[2+2] cycloaddition)
  C=C(F)C(=O)CCC(C)C=O   energy change -0.5 ± 0.8 kcal/mol, activation energy 68.0 ± 0.8 kcal/mol